Easiest reactions found, calculated (gas phase, electronic energies; reactants and products apart; closed-shell steps only)

reaction, reaction energy, barrier (kcal/mol)
CC1=NC1CS.CCSC(N)=S -> CCSC(=N)SN1[C@@H](C)[C@H]1CS | -5 ± 1 | 41 ± 1
CC1=NC1CS.CCSC(N)=S -> CC1=NC1CSC(N)=S.CCS | 0 ± 1 | 52 ± 1
CC1=NC1CS.CCSC(N)=S -> CCSC(N)SN1C(C)=C1CS | 38 ± 1 | 56 ± 1
C=C(CC)/C(=C/S)CC -> C.C=C(C=S)C(=C)CC | 20 ± 1 | 68 ± 1
C=C(CC)/C(=C/S)CC -> C=C.CCC(C)=C=CS | 40 ± 1 | 71 ± 1
C=C(CC)C(=O)CN(C)OC -> C=C(CC)C(=O)/C=N/C.CO | -18 ± 1 | 54 ± 1
C/C(O)=N/CS -> C=NC(C)=O.S | 16 ± 1 | 28 ± 1
C/C(O)=N/CS -> C/C(O)=[NH+]/C[S-] | 26 ± 1 | 35 ± 1
C/C(O)=N/CS -> CC(=O)/N=C/S.[H][H] | 25 ± 1 | 56 ± 1
C=C(O)/N=C(\C)C(=O)C(C)O -> C=C(/N=C(\C)O)C(=O)C(C)O | -10 ± 1 | 32 ± 1
C=C(O)/N=C(\C)C(=O)C(C)O -> C=C([O-])/[NH+]=C(\C)C(=O)C(C)O | 25 ± 1 | 41 ± 1
C=C(O)/N=C(\C)C(=O)C(C)O -> CC(=O)/N=C(\C)C(=O)C(C)O | -16 ± 1 | 54 ± 1
C=C(O)/N=C(\C)C(=O)C(C)O -> C=C=NC(=C)C(=O)C(C)O.O | 28 ± 1 | 60 ± 1
C=C(O)/N=C(\C)C(=O)C(C)O -> C=CC(=O)/C(C)=N/C(=C)O.O | 15 ± 1 | 73 ± 1
C=C(O)/N=C(\C)C(=O)C(C)O -> C=C(O)N1C[C@H](O)C(=O)[C@@H]1C | -5 ± 1 | 73 ± 2
C=C=NC(C)/C(N)=C/[SiH3] -> C/C=C(/N)C([SiH3])CC#N | -23 ± 1 | 27 ± 1
C=C=NC(C)/C(N)=C/[SiH3] -> C=C/N=C(C)/C(N)=C/[SiH3] | -11 ± 1 | 74 ± 1